[4+2] cycloaddition, calculated (gas phase, electronic energies; relative to separate molecules; ±4 kJ/mol)

barrier, reaction energy in kJ/mol
C=C=C(P)C=C.FC(=S)/N=C\Cl>>C=C=C(P)[C@@H]1CSC(F)=N[C@H]1Cl  57  -168
C=N/C=C1/CO1.OCOC#CCl>>OCOC1=C(Cl)CN=CC12CO2  95  -383
C=C=C(P)C=C.FC(=S)/N=C\Cl>>C=C[C@@]1(P)C(=C)SC(F)=N[C@@H]1Cl  66  -200
C1=NCCCO1.N=C=C(S)C=O>>N=C1C(S)=COC2OCCCN12  26  -140
CC(=S)/N=C\Cl.ClC(Cl)=C1NN1>>CC1=NC(Cl)C2(NN2)C(Cl)(Cl)S1  98  -198
C/N=C(\F)CF.N=C1CC1=S>>CN1NC2=C(C2)SC1(F)CF  151  29
C=C=NC(=O)O.S=C1C(Br)=NN2SN12>>C=C1N=C(O)OC2(Br)C(=S)N3SN3N12  53  -76
C/N=C(\F)CF.N=C1CC1=S>>CN1SC2=C(C2)NC1(F)CF  118  -51
C=CC1=CNC1.CCN1C=C1C>>CCN1[C@@H]2CC=C3CN[C@@H]3[C@@]21C  41  -329
C=c1onc(C)c1=C.S=CC1=CS1>>Cc1noc2c1C[C@@]1(C=S)S[C@H]1C2  -8  -376